Dissociation: 4 computed examples (electronic energies, gas phase; products in contact; ±3 kJ/mol)

(barrier, reaction energy; kJ/mol)
C/N=C/C(N)(Br)CNC → C/N=C/C(=[NH2+])CNC.[Br-]: 79, 23
CN[C@@H](Br)O[C@](C)(S)COC → C/[NH+]=C/OC(C)(S)COC.[Br-]: 52, 8
NC1(Br)CNC(=O)N1O → NC1=[N+](O)C(=O)NC1.[Br-]: 33, -3
N/N=C(\NS)C(=S)Cl → N/N=C(/C#[S+])NS.[Cl-]: 196, 125